Isomers by computed energy, kcal/mol (electronic energies, gas phase; best shapes found; from a machine-learned potential, ±0.6 kcal/mol)

CO[C@H]1CC=N[C@H](C)N1 < CON1CCC=NC1C < C=CN(CCC=N)OC
0.0, 33.8, 54.0

C[C@H]1NC(=O)[C@@H](O)C1=S < CC1NC(O)=C(O)C1=S < C[C@H]1N=C(O)[C@@H](O)C1=S < C[C@H]1NC(=O)[C@]1(S)C=O < CC1[NH2+]C(=O)C(O)=C1[S-] < C[C@H]1N[C@@]2(O)O[C@H]2C1=S < C[C@H]1N2C(=O)[C@@H](O)[C@]12S
0.0, 1.0, 10.7, 10.9, 11.6, 31.9, 45.2

C=CSC(=O)C(C)C < C=CSC(C)C(C)=O < CC(C)(C=O)CC=S < CC(C)(O)C1C=CS1 < C=CSC(O)C(=C)C < CC1(C)OC1CC=S < C=CSC1OC1(C)C < C=CS[C]C(C)(C)O
0.0, 6.3, 9.6, 16.8, 22.3, 26.4, 28.9, 61.4

O=C1CCNCN1 < C=NCCC(N)=O < N=C1CCNCO1 < C=NCOC(C)=N < CCNCOC#N < N=C=CCNCO
0.0, 8.4, 18.3, 28.7, 32.9, 46.0